Computed barriers and reaction energies (gas phase, no zero-point energy; reactants and products apart; closed-shell steps only)

reactant: C[C:2]1([Cl:3])N=C1[CH3:1]
product: C[C:2]1=NC1=[CH2:1].[ClH:3]
bonds: broken C1-H4, C2-Cl3; formed Cl3-H4
barrier: 41.9 ± 0.4 kcal/mol
reaction energy: 29.2 ± 0.4 kcal/mol

reactant: C[C:1]1=N[C:2]1(C)Cl
product: C[C:1]#[N+][C-:2](C)Cl
bonds: broken C1-C2
barrier: 52.7 ± 0.4 kcal/mol
reaction energy: 18.1 ± 0.4 kcal/mol

reactant: CC1=[N:1][C:2]1(Cl)[CH3:3]
product: CC(=[NH:1])[C:2](Cl)=[CH2:3]
bonds: broken N1-C2, C3-H4; formed N1-H4
barrier: 53.9 ± 2.0 kcal/mol
reaction energy: -17.3 ± 0.4 kcal/mol

reactant: C[C:3]1(Cl)N=[C:2]1[CH3:1]
product: C[C:3](Cl)([N+]#[C-:2])[CH3:1]
bonds: broken C1-C2, C2-C3; formed C1-C3
barrier: 71.0 ± 0.4 kcal/mol
reaction energy: -10.9 ± 0.4 kcal/mol

reactant: CC(C)CC(=O)[C:1]#C[SH:2]
product: CC(C)CC(=O)[CH:1]=C=[S:2]
bonds: broken S2-H3; formed C1-H3
barrier: 45.0 ± 0.6 kcal/mol
reaction energy: -18.7 ± 0.6 kcal/mol

reactant: CC(C)[CH2:1]C(C#CS)=[O:2]
product: CC(C)/[CH:1]=C(/C#CS)[OH:2]
bonds: broken C1-H3; formed O2-H3
barrier: 70.7 ± 0.6 kcal/mol
reaction energy: 8.6 ± 0.6 kcal/mol

reactant: NC(C=O)[C:4]#[CH:3].OC/[C:1](O)=C\[SH:2]
product: N[C@H](C=O)[C:4]([C@@:1](O)(C=[S:2])CO)=[CH2:3]
bonds: broken S2-H5; formed C1-C4, H5-C3
barrier: 20.5 ± 0.8 kcal/mol
reaction energy: -37.8 ± 0.8 kcal/mol

reactant: NC(C=O)[C:4]#[CH:3].OC/[C:1](O)=C\[SH:2]
product: N[C@H](C=O)/[CH:4]=[CH:3]/[C@@:1](O)(C=[S:2])CO
bonds: broken S2-H5; formed C1-C3, H5-C4
barrier: 21.6 ± 0.8 kcal/mol
reaction energy: -38.6 ± 0.8 kcal/mol

reactant: CC(C)(C)[O+:1]1C[CH:2]1[SiH3:3]
product: CC(C)(C)[O+:1]1C[CH2:2][SiH2:3]1
bonds: broken O1-C2, Si3-H4; formed O1-Si3, C2-H4
barrier: 24.4 ± 0.6 kcal/mol
reaction energy: -51.1 ± 0.6 kcal/mol

reactant: CC(C)(C)[O+:2]1[CH2:1][CH:3]1[SiH3:4]
product: CC(C)(C)/[O+:2]=[CH:3]/[CH2:1][SiH3:4]
bonds: broken C1-O2, C3-Si4; formed C1-Si4
barrier: 32.5 ± 0.6 kcal/mol
reaction energy: -31.8 ± 0.6 kcal/mol

reactant: CC(C)(C)[O+:2]1[CH2:1][CH:3]1[SiH3:4]
product: CC(C)(C)/[O+:2]=[CH:3]\[CH2:1][SiH3:4]
bonds: broken C1-O2, C3-Si4; formed C1-Si4
barrier: 34.1 ± 0.6 kcal/mol
reaction energy: -27.2 ± 0.6 kcal/mol

reactant: C[C:3](C)([O+:1]1CC1[SiH3])[CH3:2]
product: C[CH:3](C)[CH2:2][O+:1]1CC1[SiH3]
bonds: broken O1-C3, C2-H4; formed O1-C2, C3-H4
barrier: 35.4 ± 0.6 kcal/mol
reaction energy: 7.6 ± 0.6 kcal/mol

reactant: Cc1n[cH:1]c([OH:2])cc1F
product: CC1=N[CH2:1]C(=[O:2])C=C1F
bonds: broken O2-H3; formed C1-H3
barrier: 72.9 ± 0.6 kcal/mol
reaction energy: 15.3 ± 0.6 kcal/mol

reactant: Oc1cc(F)c([CH3:1])[n:2]c1
product: OC1=C[NH:2]C(=[CH2:1])C(F)=C1
bonds: broken C1-H3; formed N2-H3
barrier: 75.5 ± 0.6 kcal/mol
reaction energy: 27.4 ± 0.6 kcal/mol

reactant: Cc1ncc([OH:1])[cH:2]c1F
product: CC1=C(F)[CH2:2]C(=[O:1])C=N1
bonds: broken O1-H3; formed C2-H3
barrier: 78.3 ± 0.6 kcal/mol
reaction energy: 20.7 ± 0.6 kcal/mol

reactant: Oc1cn[c:2]([CH3:1])[c:3](F)c1
product: OC1=C[C@:3]2(F)[CH2:1][C@@H:2]2N=C1
bonds: broken C1-H4; formed C1-C3, C2-H4
barrier: 88.3 ± 2.1 kcal/mol
reaction energy: 38.0 ± 0.6 kcal/mol

reactant: O[c:2]1cnc([CH3:1])c(F)c1
product: O[CH:2]1C=NC(=[CH2:1])C(F)=C1
bonds: broken C1-H3; formed C2-H3
barrier: 95.7 ± 0.6 kcal/mol
reaction energy: 31.2 ± 0.6 kcal/mol

reactant: Cl[C:3]1=[N:4]NCO1.F[C:2]1=C(N=[O:1])C1
product: F[C@:2]12CC1=N[O:1][C@:3]1(Cl)OCN[N:4]21
bonds: formed O1-C3, C2-N4
barrier: 6.2 ± 0.8 kcal/mol
reaction energy: -47.2 ± 0.9 kcal/mol